Calculated reactions (gas phase, no zero-point energy; from a machine-learned potential, ±2 kJ/mol)

reaction, barrier (kJ/mol)
C/C(=C/O)C(C)F >> C/C=C(\C)C=O.F  108
C/C(=C/O)C(C)F >> C=C/C(C)=C\O.F  248
C/C(=C/O)C(C)F >> C/C=C(/C)C(O)F  264
C/C(=C/O)C(C)F >> C[C@H](F)[C@H](C)C=O  279
C/C(=C/O)C(C)F >> C.C/C(C=O)=C\F  284
C/C(=C/O)C(C)F >> CC(=C=O)C(C)F.[H][H]  389